Easiest reactions found, calculated (gas phase, electronic energies; relative to the pair in contact; products in contact; ±1.7 kJ/mol)

{"reactant": "C=C[O-].COCCC(C)=O", "reactions_kj_mol": [{"product": "C=C([O-])CCOC.C=CO", "reaction_energy": 28, "barrier": 48, "type": "hydrogen transfer between molecules"}, {"product": "C=CO.COC/C=C(/C)[O-]", "reaction_energy": 25, "barrier": 48, "type": "hydrogen transfer between molecules"}, {"product": "CC=O.COC/C=C(/C)[O-]", "reaction_energy": -15, "barrier": 77, "type": "hydrogen transfer between molecules"}, {"product": "C=COC.CC(=O)CC[O-]", "reaction_energy": 65, "barrier": 316, "type": "substitution at carbon"}]}
{"reactant": "COCOC(F)(F)F.[OH-]", "reactions_kj_mol": [{"product": "CO[CH-]OC(F)(F)F.O", "reaction_energy": 18, "barrier": 28, "type": "hydrogen transfer between molecules"}, {"product": "COCO.[O-]C(F)(F)F", "reaction_energy": -233, "barrier": 39, "type": "substitution at carbon"}, {"product": "O.[CH2-]OCOC(F)(F)F", "reaction_energy": 71, "barrier": 72, "type": "hydrogen transfer between molecules"}]}